[R]CSSCC(C)=O: calculated barriers against R (electronic energies, gas phase; products apart; closed-shell steps only; lowest routes found; machine-learned potential, ±3 kJ/mol)

R = oxiranyl: CC(=O)CSSCC1CO1 → CC(=O)C=S.SCC1CO1

| R | barrier (kJ/mol) | reaction energy (kJ/mol) |
|---|---|---|
| H | 241 | 126 |
| bromo | 248 | 125 |
| cyanomethyl | 254 | 126 |
| oxiranyl | 262 | 121 |
| 2-furyl | 265 | 127 |
| acetoxy | 278 | 116 |